Computed reactant, transition state and product (gas phase, no zero-point energy; ±2 kJ/mol)

CC#COC1OS1 → CC(=C=O)SC=O

Start (Å)
C 0.122 -0.538 2.437
C -0.060 0.068 1.119
C -0.215 0.584 0.046
O -0.389 1.165 -1.125
C -0.046 0.345 -2.191
O -0.152 0.960 -3.394
S 1.521 0.576 -2.996
H 0.659 0.140 3.098
H -0.838 -0.773 2.892
H 0.697 -1.457 2.356
H -0.426 -0.667 -2.095

Saddle point (Å), 105 kJ/mol above the start
C 0.945 -0.444 1.924
C 0.160 0.142 0.834
C -0.789 0.656 0.224
O -1.466 1.065 -0.762
C -0.696 0.247 -2.011
O -0.373 0.853 -3.099
S 0.956 0.351 -1.569
H 1.635 0.281 2.353
H 0.284 -0.804 2.710
H 1.523 -1.291 1.560
H -1.304 -0.656 -2.020

Product (Å), -298 kJ/mol from the start
C 0.573 -0.663 1.343
C 0.089 0.479 0.492
C -0.970 1.208 0.797
O -1.894 1.855 1.060
C 0.172 -0.006 -2.183
O 0.507 -0.002 -3.332
S 0.946 1.014 -0.943
H 1.587 -0.471 1.693
H -0.069 -0.799 2.212
H 0.579 -1.592 0.773
H -0.645 -0.621 -1.770

Bond lengths, start to saddle to product (Å; atoms in order): O4–C5 1.39, 1.68, 4.27; O6–S7 1.76, 2.09, 2.63; C2–S7 4.44, 2.54, 1.76